Calculated relative energies of isomers, kcal/mol (electronic energies, gas phase; best shapes found)

| isomer | energy |
|---|---|
| C=C=NCC1=C(C)C1 | 0.0 |
| C=C=NCC1=CC1C | 3.4 ± 0.6 |
| C#CN1C[C@@]12C[C@@H]2C | 12.4 ± 0.6 |
| C=[C-][N+]1=C[C@@]12C[C@@H]2C | 55.1 ± 0.6 |

---

| isomer | energy |
|---|---|
| CC1=C(C)P(C)S1 | 0.0 |
| C=C(PC)C(C)=S | 21.2 ± 0.5 |
| C=C(S)/C(C)=P\C | 24.5 ± 0.5 |
| C=C(S)/C(C)=P/C | 24.6 ± 0.5 |
| C=P/C(C)=C(/C)S | 25.0 ± 0.5 |

---

| isomer | energy |
|---|---|
| CN/C=C/C1PS1 | 0.0 |
| CN/C=C/C=[PH]=S | 3.0 ± 0.5 |
| C/N=C/C=C\PS | 3.1 ± 0.5 |
| C/N=C/C=C/SP | 5.0 ± 0.5 |

---

| isomer | energy |
|---|---|
| C=CC1=NC1C(C)=O | 0.0 |
| C=C1OCC=C2NC12 | 31.2 ± 0.6 |
| C=C1C=[NH+][C-]=CCO1 | 46.2 ± 0.6 |
| C=CC1=[NH+]C1C(=C)[O-] | 57.9 ± 2.1 |